[1,3] hydrogen shift, calculated (gas phase, electronic energies; closed-shell steps only; ±0.7 kcal/mol)

reaction energy in kcal/mol
CC(=O)CC1CS1 | C/C(O)=C/C1CS1 | 7.0
Cc1nc(C)c(=O)oc1S | C=C1NC(C)=C(S)OC1=O | 9.2
C/C=C1\N=C(S)C(C)ON1 | CCC1=NOC(C)C(S)=N1 | -12.1
CC[C@](O)(CN)[C@@H](C)C=O | CCC(O)(CN)/C(C)=C/O | 8.8
C=CC1(C)NNC(=O)N1 | C=CC1(C)NN=C(O)N1 | 15.6
C=C(N)CCC | C=C([NH3+])[CH-]CC | 63.2
CC1=C(C)N[C@H](N)[C@H](N)C1 | CC1=C(C)[N-][C@H]([NH3+])[C@H](N)C1 | 40.3
CO[C@H](C)[C@H]1OCC(=N)[C@H]1N | CO[C@H](C)[C@H]1OCC(N)=C1N | -1.9
CC/C(P)=C(/S)N(C)C | CC/C(P)=C(/[S-])[NH+](C)C | 10.8
N=C/C(O)=C(\N)F | N=CC(O)C(=N)F | -1.8
NC1=CC(=C=S)C(=O)NC1 | N=C1CNC(=O)C(=C=S)C1 | 4.8
CCC(=O)N(N)/C=C/O | C/C=C(/O)N(N)/C=C/O | 28.0
CC(C#N)CC(N)=O | CC(C#N)/C=C(\N)O | 23.2
CC(N)(N)OC([SiH3])C(N)=S | CC(N)(N)OC([SiH3])C(=N)S | 16.3
CCN(OC(=O)Cl)C(=O)NC | CCN(OC(=O)Cl)/C(O)=N\C | 20.7